Computed reactions, easiest found (gas phase, no zero-point energy; reactants and products apart)

Start: CN(C)/C=C/[SiH3].FB(F)F

| product | barrier (kcal/mol) | reaction energy (kcal/mol) |
|---|---|---|
| CN(C)/C=C/[SiH2]F.FBF | 21 ± 1 | -3 ± 1 |
| CN(C)[C@H](B(F)F)[C@@H](F)[SiH3] | 53 ± 1 | 36 ± 1 |

---

Start: CN(C)/C=C/CF.FB(F)F

| product | barrier (kcal/mol) | reaction energy (kcal/mol) |
|---|---|---|
| CN(C)[C@H](B(F)F)[C@@H](F)CF | 47 ± 1 | 29 ± 1 |

---

Start: CN(C)/C=C\B(O)O.FB(F)F

| product | barrier (kcal/mol) | reaction energy (kcal/mol) |
|---|---|---|
| C[NH+](C)[C@H]([C@@H]1OB1O)[B-](F)(F)F | 44 ± 1 | 35 ± 1 |
| CN(/C=C\B(O)O)CB(F)F.F | 68 ± 1 | 35 ± 1 |
| C=[N+](C)CC(B(O)O)[B-](F)(F)F | 76 ± 2 | 3 ± 1 |

---

Start: CN(C)/C=C/C1CO1.FB(F)F

| product | barrier (kcal/mol) | reaction energy (kcal/mol) |
|---|---|---|
| C[N+](C)=C/C=C\CO[B-](F)(F)F | 32 ± 1 | -32 ± 1 |

---

Start: C1=CCC=C1.CN(C)/C=C/CO

| product | barrier (kcal/mol) | reaction energy (kcal/mol) |
|---|---|---|
| CN(C)[C@H]1[C@H](CO)[C@@H]2C=C[C@H]1C2 | 25 ± 1 | -22 ± 1 |
| CN(C)C(/C=C\O)C1CC=CC1 | 40 ± 1 | -20 ± 1 |
| CN(C)CC(CO)C1C=CC=C1 | 42 ± 1 | -20 ± 1 |
| CN(C)/C=C/COC1C=CCC1 | 51 ± 1 | -11 ± 1 |

---

Start: C1=CCC=C1.CC(=O)/C=C/N(C)C

| product | barrier (kcal/mol) | reaction energy (kcal/mol) |
|---|---|---|
| CC(=O)[C@H]1[C@H](N(C)C)[C@@H]2C=C[C@H]1C2 | 26 ± 1 | -17 ± 1 |